Computed reactions and their energies (electronic energies, gas phase; relative to separate molecules)

reaction, reaction energy (kJ/mol)
C=CO.Nc1ccc(C2=CCC2)cc1 -> Nc1ccc(C2(CCO)C=CC2)cc1 | -61 ± 4
C#CCC1=CCC1.C=CO -> C=C(CC=O)CC1=CCC1 | -190 ± 2
C#CCC1=CCC1.C=CO -> O=CC/C=C/CC1=CCC1 | -185 ± 2
C#CCC1=CCC1.C=CO -> C#CC[C@@H]1CC[C@H]1CC=O | -153 ± 2
C=CO.O=C(O)C1=CCC1 -> O=CC[C@@H]1CC[C@H]1C(=O)O | -151 ± 2
C=CO.O=C(O)C1=CCC1 -> O=CCC1(C(=O)O)CCC1 | -148 ± 2
C=CO.O=C(O)C1=CCC1 -> CC(O)OC(=O)C1=CCC1 | -83 ± 2
C=CO.O=C(O)C1=CCC1 -> C=COC(O)(O)C1=CCC1 | 20 ± 2
C=CO.O=C(O)C1=CCC1 -> C[C@@H](O)[C@H]1CC=C1C(=O)O | -108 ± 2
C=CO.FC(F)C1=CCC1 -> O=CC[C@@H]1CC[C@H]1C(F)F | -163 ± 3
C=CO.FC(F)C1=CCC1 -> O=CCC1(C(F)F)CCC1 | -155 ± 3
C=CO.FC(F)C1=CCC1 -> OCCC1CC=C1C(F)F | -87 ± 3
C=CO.FC(F)C1=CCC1 -> OCCC1(C(F)F)C=CC1 | -90 ± 3
C=CO.FC(F)C1=CCC1 -> C=COC1(C(F)F)CCC1 | -88 ± 3